Substituent effects on [R]CCl with hydroxyborane, computed (gas phase, electronic energies; relative to separate molecules; closed-shell steps only; lowest routes found)

R = methoxymethyl: BO.COCCCl → CCOC.OBCl

barrier, eV
BO.COCCl → COC.OBCl: 1.39 ± 0.02
BO.ClCC1CC1 → CC1CC1.OBCl: 1.94 ± 0.02
BO.COCCCl → CCOC.OBCl: 2.57 ± 0.02
BO.ClCC1CCC1 → CC1CCC1.OBCl: 2.66 ± 0.03
BO.ClCCl → CCl.OBCl: 2.68 ± 0.02
BO.ClCBr → CBr.OBCl: 2.72 ± 0.02
BO.CCl → C.OBCl: 2.75 ± 0.01
BO.FC(F)CCl → CC(F)F.OBCl: 2.85 ± 0.02
BO.FC(F)(F)CCl → CC(F)(F)F.OBCl: 2.98 ± 0.03